Lowest calculated barriers found (gas phase, electronic energies; reactants and products apart; closed-shell steps only)

reactant: CC1(O)OCO1
product: C=O.CC(=O)O
reaction energy: -36 ± 1 kJ/mol
barrier: 128 ± 1 kJ/mol

reactant: CC1(O)OCO1
product: C=C1OCO1.O
reaction energy: 116 ± 1 kJ/mol
barrier: 305 ± 1 kJ/mol

---

reactant: CC(C)C/C=C/CC=[N+]=[N-]
product: CC(C)C[C@@H]1[C@H]2CC=NN21
reaction energy: -21 ± 3 kJ/mol
barrier: 104 ± 3 kJ/mol

reactant: CC(C)C/C=C/CC=[N+]=[N-]
product: CC(C)C[C@@H]1N=N[C@H]2C[C@@H]12
reaction energy: -30 ± 3 kJ/mol
barrier: 106 ± 3 kJ/mol

reactant: CC(C)C/C=C/CC=[N+]=[N-]
product: CC(C)C/C=C/C=C/N=N
reaction energy: 8 ± 3 kJ/mol
barrier: 231 ± 3 kJ/mol

---

reactant: CNC1C/C1=C\N
product: C=N.NCC1=CC1
reaction energy: 144 ± 2 kJ/mol
barrier: 268 ± 2 kJ/mol

---

reactant: C#CCP.FOC=C1CC1
product: F.O=CC1(C=C=CP)CC1
reaction energy: -477 ± 3 kJ/mol
barrier: 25 ± 3 kJ/mol

---

reactant: COC/N=C\Cl
product: Cl.[C-]#[N+]COC
reaction energy: 81 ± 2 kJ/mol
barrier: 155 ± 2 kJ/mol

---

reactant: CC1(N=S)CCCO1
product: CC1(N[S-])CCC=[O+]1
reaction energy: 87 ± 9 kJ/mol
barrier: 152 ± 9 kJ/mol

reactant: CC1(N=S)CCCO1
product: C=CCO/C(C)=N\S
reaction energy: -10 ± 9 kJ/mol
barrier: 190 ± 9 kJ/mol

reactant: CC1(N=S)CCCO1
product: CC1=NSOCCC1
reaction energy: -54 ± 9 kJ/mol
barrier: 205 ± 9 kJ/mol

---

reactant: C#CC(C)(C)C(=C)F
product: C#CC(C)(C)C#C.F
reaction energy: 122 ± 2 kJ/mol
barrier: 320 ± 2 kJ/mol

reactant: C#CC(C)(C)C(=C)F
product: C=C(F)C1(C)C=C1C
reaction energy: 58 ± 2 kJ/mol
barrier: 332 ± 9 kJ/mol

reactant: C#CC(C)(C)C(=C)F
product: C#CF.C=C=C(C)C
reaction energy: 228 ± 2 kJ/mol
barrier: 357 ± 2 kJ/mol

reactant: C#CC(C)(C)C(=C)F
product: C=C1/C(=C\F)C1(C)C
reaction energy: 55 ± 2 kJ/mol
barrier: 373 ± 2 kJ/mol

reactant: C#CC(C)(C)C(=C)F
product: C=C1C=C(F)C1(C)C
reaction energy: -35 ± 2 kJ/mol
barrier: 405 ± 9 kJ/mol

reactant: C#CC(C)(C)C(=C)F
product: C=C(F)C1(C)CC1=C
reaction energy: 13 ± 2 kJ/mol
barrier: 434 ± 2 kJ/mol

---

reactant: O=C=C1C2=C(Br)[SiH]12
product: [O+]#CC#CC(=[SiH-])Br
reaction energy: -13 ± 2 kJ/mol
barrier: 47 ± 2 kJ/mol

reactant: O=C=C1C2=C(Br)[SiH]12
product: O=C=C1C2=[Si]1C2Br
reaction energy: 33 ± 2 kJ/mol
barrier: 110 ± 2 kJ/mol

reactant: O=C=C1C2=C(Br)[SiH]12
product: [O+]#CC1C2=C(Br)[Si-]21
reaction energy: 70 ± 2 kJ/mol
barrier: 156 ± 2 kJ/mol